Computed reactions, easiest found (gas phase, electronic energies; reactants and products apart; ±3 kJ/mol)

Reactant: C=NC12CCC1=C(Cl)O2
Product: C=NC1=C(C(=O)Cl)CC1
Reaction energy: -224 kJ/mol
Barrier: 33 kJ/mol

Reactant: CC/C(C)=C\SC(C)Cl
Product: C=CCl.CCC(C)C=S
Reaction energy: +114 kJ/mol
Barrier: 221 kJ/mol

Reactant: NC1=C(N)CC1.SN1C=C1
Product: N=C1CC[C@@]1(N)[C@@H]1CN1S
Reaction energy: -284 kJ/mol
Barrier: 54 kJ/mol

Reactant: CC1=C=C(O)CCC1=N
Product: CC1=C2C(=O)CCC12N
Reaction energy: +38 kJ/mol
Barrier: 172 kJ/mol

Reactant: CC1=C=C(O)CCC1=N
Product: CC#CC(=O)CCC=N
Reaction energy: -35 kJ/mol
Barrier: 315 kJ/mol

Reactant: CC1=C=C(O)CCC1=N
Product: CCC(=N)C(C)=C=C=O
Reaction energy: -38 kJ/mol
Barrier: 340 kJ/mol

Reactant: CC1=C=C(O)CCC1=N
Product: CCC(O)=C=C(C)C#N
Reaction energy: -67 kJ/mol
Barrier: 392 kJ/mol

Reactant: C=C([SiH3])SC.OC1COP1
Product: CS[C@@](C)([SiH3])P1OC[C@@H]1O
Reaction energy: -131 kJ/mol
Barrier: 141 kJ/mol

Reactant: C[C@@H]1[Si@@H](C)NC(=S)[C@@]1(Cl)C#N
Product: C[C@@H]1[Si@@H](C)N=C(S)[C@@]1(Cl)C#N
Reaction energy: +54 kJ/mol
Barrier: 176 kJ/mol

Reactant: C[C@@H]1[Si@@H](C)NC(=S)[C@@]1(Cl)C#N
Product: C[Si@H]1NC(=S)[C@H](C#N)[C@]1(C)Cl
Reaction energy: -15 kJ/mol
Barrier: 284 kJ/mol

Reactant: C[C@@H]1[Si@@H](C)NC(=S)[C@@]1(Cl)C#N
Product: C[C@@H](Cl)[C@@]1(C#N)C(=S)N[Si@@H]1C
Reaction energy: +38 kJ/mol
Barrier: 295 kJ/mol

Reactant: C[C@@H]1[Si@@H](C)NC(=S)[C@@]1(Cl)C#N
Product: C=C[SiH](C)NC(=S)C(Cl)=C=N
Reaction energy: +164 kJ/mol
Barrier: 297 kJ/mol

Reactant: C[C@@H]1[Si@@H](C)NC(=S)[C@@]1(Cl)C#N
Product: C.C[C@@H]1[SiH]=NC(=S)[C@@]1(Cl)C#N
Reaction energy: +274 kJ/mol
Barrier: 369 kJ/mol